[1,2] shift of a group: 6 computed examples (gas phase, electronic energies; closed-shell steps only)

barrier in kcal/mol
O[C@@]1([C@H](S)Cl)CO1>>OC1([CH-][SH+]Cl)CO1  41 ± 1
C=C(C)OC(C)ON=S>>C=C(C)OC(C)OS#N  39 ± 2
CC[C@@H]1NN[C@H]1N=O>>CCC1NNC=[N+]1[O-]  38 ± 1
C[C@@H]1CCO[C@@]1(F)C(=O)N=O>>C[C@@H]1CCO[C@@]1(F)[N+]([O-])=C=O  40 ± 2
CCC1(F)C=C(N)P1>>CC[C@@]1(F)P[C@@H]1[C]N  50 ± 1
N#CC1=COCC=C1Cl>>[C-]#[N+]C1=COCC=C1Cl  61 ± 1